Easiest reactions found, calculated (electronic energies, gas phase; reactants and products apart)

**CO.COC/C=C/C(=O)OC**

| product | barrier (eV) | reaction energy (eV) |
|---|---|---|
| COC/C=C/C(O)(OC)OC | 1.73 ± 0.02 | 0.15 ± 0.02 |

---

**CO.COC(=O)/C=C/CC#N**

| product | barrier (eV) | reaction energy (eV) |
|---|---|---|
| CO/C(O)=C/C(CC#N)OC | 1.28 ± 0.03 | 0.26 ± 0.03 |
| CON[C]C/C=C/C(=O)OC | 3.53 ± 0.03 | 2.91 ± 0.03 |

---

**CO.COC(=O)/C=C/C1CCC1**

| product | barrier (eV) | reaction energy (eV) |
|---|---|---|
| COC(=O)CC(OC)C1CCC1 | 2.00 ± 0.02 | -0.67 ± 0.02 |
| COC(=O)[C@@H](C)[C@H](O)C1CCC1 | 3.07 ± 0.02 | -1.19 ± 0.02 |
| [CH2-]CC(/C=C/C(=O)OC)C[OH+]C | 4.49 ± 0.03 | 4.35 ± 0.03 |

---

**C#CC/C=C/C(=O)OC.CO**

| product | barrier (eV) | reaction energy (eV) |
|---|---|---|
| C#CCC(CC(=O)OC)OC | 2.02 ± 0.02 | -0.75 ± 0.02 |
| C=C(C/C=C/C(=O)OC)OC | 2.08 ± 0.02 | -1.52 ± 0.02 |
| C#CCCC(OC)C(=O)OC | 2.56 ± 0.02 | -0.62 ± 0.02 |

---

**CO.COC(=O)/C=C/S(C)(=O)=O**

| product | barrier (eV) | reaction energy (eV) |
|---|---|---|
| COC(=O)C(C=S(C)(=O)O)OC | 1.50 ± 0.04 | 1.07 ± 0.04 |
| C.COC(=O)/C=C/S(=O)(=O)OC | 3.81 ± 0.04 | -0.32 ± 0.04 |

---

**CN=[N+]=[N-].COC/C=C/C(=O)OC**

| product | barrier (eV) | reaction energy (eV) |
|---|---|---|
| COC[C@@H]1N=NN(C)[C@H]1C(=O)OC | 0.79 ± 0.04 | -1.07 ± 0.04 |